Calculated reaction energies (electronic energies, gas phase; products apart, ions in contact; closed-shell steps only; from a machine-learned potential, ±0.6 kcal/mol)

Start: CN(C)c1cc(=O)[nH]c(=O)[nH]1

| product | reaction energy (kcal/mol) |
|---|---|
| CN(C)C1=CC(=O)[NH2+]C([O-])=N1 | 34 |
| CN(C)c1cc(O)[nH]c(=O)n1 | 13 |


Start: [O-]C(F)(F)CO

| product | reaction energy (kcal/mol) |
|---|---|
| O=C(F)CO.[F-] | 0 |
| O[CH-]C(O)(F)F | 54 |


Start: CC(C)CC(=O)NCS

| product | reaction energy (kcal/mol) |
|---|---|
| CC(C)CC1(O)NCS1 | 25 |
| CC(C)CC(=O)[NH2+]C[S-] | 41 |
| C=NC(=O)CC(C)C.S | 31 |
| CC(C)/C=C(\O)NCS | 26 |
| C=C(C)C.O[C]NCS | 67 |
| CC(C)C.O=C=NCS | 21 |